Loss of water, calculated (gas phase, no zero-point energy; closed-shell steps only; machine-learned potential)

barrier in eV
CCCN(O)/C(=N\O)OCC | CCC/N=C(/N=O)OCC.O | 1.56 ± 0.10
C/C(Cl)=C(/C)NO | C=C(Cl)C(C)=N.O | 1.79 ± 0.09
CC(C)C1OCC1(O)O | CC(C)C1OCC1=O.O | 2.02 ± 0.02
N=C=C1CCCC1O | N#CC1=CCCC1.O | 2.02 ± 0.02
C=C(C)C(=C)C(N)O | C=C(C)C(=C)C=N.O | 2.21 ± 0.02
CC[C@@H](S)[C@](N)(O)C(C)C | CCC(S)C(=N)C(C)C.O | 2.32 ± 0.03
NC(O)SNO | N=CSNO.O | 2.56 ± 0.02
CC[C@@H](C)N(O)[C@@H](C)O | CC/C(C)=N\C(C)O.O | 2.65 ± 0.03
C[C@@]1(O)N[C@H]1N | CC1=NC1N.O | 2.77 ± 0.02
CCCC(C)(CO)CCO | C=CC(C)(CO)CCC.O | 3.23 ± 0.02
C=C=C(F)C1(O)CC1(C)C | C#C/C(F)=C1\CC1(C)C.O | 3.30 ± 0.04
C=C1C=CC(O)(OCC)O1 | C=C1C=C=C(OCC)O1.O | 3.32 ± 0.02
CB(C)/C=C/O | C#CB(C)C.O | 3.35 ± 0.02
CC(C)C1OCC1(O)O | CC(C)C1OC=C1O.O | 3.51 ± 0.02
C=C[C@@H](CC)O[C@H](N)CO | C=CC(CC)OC(=C)N.O | 3.61 ± 0.03
CC(C=S)C(=S)C(C)(C)CO | CC1C(=S)CC(C)(C)C1=S.O | 3.90 ± 0.09
CC1CC(Cl)=C(O)CS1 | CC1CC(Cl)=C=CS1.O | 3.98 ± 0.03